Isomers, calculated energies in eV (gas phase, no zero-point energy; best shapes found; ±0.02 eV)

O=C(O)NOC=S  0.00
O=C1NOC(S)O1  0.08
O=CO/N=C(/O)S  0.15
OC1=NOC(S)O1  0.53
O/N=C(/O)OC=S  0.87

CC(=S)C(C)(N)N  0.00
C=C(S)C(C)(N)N  0.13
C[C@@]1(N)N[C@@]1(C)S  0.57
C[C@]1(N)N[C@@]1(C)S  0.59

CC(=N)/C(F)=C(\C)ON  0.00
C=C(ON)/C(F)=C(/C)N  0.00
CC1(N)CC(ON)=C1F  0.51

C=CC(O)C#CCCC  0.00
CCC=C=C=CC(C)O  0.13
CCCC#C[C@@H]1O[C@@H]1C  0.27
C=COC=C=CCCC  0.36
CCCC1=C=CC(C)O1  0.76